Loss of propene, calculated (gas phase, no zero-point energy; closed-shell steps only)

barrier in kJ/mol
C=CC[C@H](O)[C@@H](O)c1cccs1 → C=CC.O=CC(O)c1cccs1: 192 ± 4
C=C(C)[C@H](O)[C@H](O)CCC(C)=O → C=CC.CC(=O)CCC(O)C=O: 379 ± 2
CC(C)=C=CC(C)C → C#CC(C)C.C=CC: 256 ± 1
C=CC[C@H](O)[C@H](O)CF → C=CC.O=CC(O)CF: 189 ± 3
CCCC(C)N=S → C/C=N/S.C=CC: 155 ± 9
C#CC(=C)/C(=C/C)C(C)C → C#CC(C)=C=CC.C=CC: 271 ± 2